Computed reactions, easiest found (gas phase, electronic energies; reactants and products apart; closed-shell steps only; from a machine-learned potential)

Start: CS/[N+](C)=C1\C[BH2-]S1

| product | barrier (kcal/mol) | reaction energy (kcal/mol) | kind |
|---|---|---|---|
| CSN(C)C1CBS1 | 37.1 ± 0.6 | -9.9 ± 0.6 | hydrogen shift |
| C/[NH+]=C1/C[BH2-]S1.C=S | 71.8 ± 0.6 | +15.3 ± 0.6 |  |

Start: C/C(=C\Cl)C(C)CS

| product | barrier (kcal/mol) | reaction energy (kcal/mol) | kind |
|---|---|---|---|
| C/C=C(\C)CCl.C=S | 42.3 ± 0.6 | +27.5 ± 0.6 |  |
| C[C@H]1CS[C@@]1(C)CCl | 56.4 ± 2.1 | -4.0 ± 0.6 |  |
| C=C(C)/C(C)=C/Cl.S | 74.0 ± 0.6 | +16.7 ± 0.6 | loss of hydrogen sulfide |
| C=S.CC/C(C)=C/Cl | 80.4 ± 0.6 | +27.8 ± 0.6 |  |

Start: CSC(O)NO

| product | barrier (kcal/mol) | reaction energy (kcal/mol) | kind |
|---|---|---|---|
| CSC=O.NO | 42.6 ± 0.4 | +6.5 ± 0.4 |  |
| CS.O/C=N\O | 46.6 ± 0.4 | +4.3 ± 0.4 | loss of methanethiol |
| CS.O=CNO | 50.6 ± 0.4 | +3.5 ± 0.4 | loss of methanethiol |
| CSNC(O)O | 56.2 ± 0.6 | -32.9 ± 0.4 |  |
| CS/C=N/O.O | 57.0 ± 0.5 | +1.9 ± 0.4 | loss of water |
| CS/C=N\O.O | 62.5 ± 0.4 | +3.9 ± 0.4 | loss of water |
| CSC(=N)O.O | 63.8 ± 0.5 | -37.5 ± 0.4 | loss of water |

Start: O=C(F)SC1CN1

| product | barrier (kcal/mol) | reaction energy (kcal/mol) | kind |
|---|---|---|---|
| O=C(F)NCC=S | 31.9 ± 0.5 | -22.2 ± 0.5 |  |
| C1=NC1.OC(F)=S | 39.0 ± 0.5 | +38.9 ± 0.5 |  |
| [CH2-]/[NH+]=C\SC(=O)F | 47.6 ± 0.6 | +14.4 ± 0.5 | ring opening |
| N=CCOC(F)=S | 49.6 ± 0.5 | +0.9 ± 0.5 |  |
| F.O=C1SC2CN12 | 50.9 ± 0.5 | +15.2 ± 0.5 | loss of hydrogen fluoride |
| FC1CN1.O=C=S | 61.5 ± 0.5 | -1.1 ± 0.5 |  |
| C/N=C/SC(=O)F | 65.1 ± 0.5 | -13.8 ± 0.5 |  |
| C1=CN1.OC(F)=S | 76.2 ± 0.5 | +72.3 ± 0.5 |  |

Start: CCN(O)C(CO)CO

| product | barrier (kcal/mol) | reaction energy (kcal/mol) | kind |
|---|---|---|---|
| C/C=N/C(CO)CO.O | 59.2 ± 0.6 | -27.3 ± 0.6 | loss of water |
| CCN=C(CO)CO.O | 61.7 ± 0.6 | -24.6 ± 0.6 | loss of water |
| C/C=N\C(CO)CO.O | 64.5 ± 0.7 | -25.4 ± 0.6 | loss of water |
| C=C(CO)N(O)CC.O | 76.5 ± 0.6 | +11.3 ± 0.6 | loss of water |
| C=O.CCN(O)CCO | 100.7 ± 0.6 | +17.4 ± 0.6 | loss of formaldehyde |
| CCN=O.OCCCO | 108.6 ± 0.7 | +21.0 ± 0.6 |  |

Start: CCCCC#COC

| product | barrier (kcal/mol) | reaction energy (kcal/mol) | kind |
|---|---|---|---|
| C=C=COC.C=CC | 53.0 ± 0.3 | +17.1 ± 0.4 | loss of propene |
| C[OH+]C1=[C-]CCC1C | 100.2 ± 0.3 | +50.2 ± 0.3 |  |

Start: C=C(O)NCN.CO[C]C1=NS1

| product | barrier (kcal/mol) | reaction energy (kcal/mol) | kind |
|---|---|---|---|
| COC1N=C1SCC(=O)NCN | -4.0 ± 0.8 | -91.7 ± 0.9 |  |

Start: FC/N=C1\CCCO1

| product | barrier (kcal/mol) | reaction energy (kcal/mol) | kind |
|---|---|---|---|
| C=NC1(F)CCCO1 | 48.5 ± 0.6 | +2.1 ± 0.6 | [1,3] shift of a group |
| C=NC1=CCCO1.F | 52.5 ± 0.6 | +21.3 ± 0.6 | loss of hydrogen fluoride |
| O=C1CCCN1CF | 79.5 ± 2.1 | -22.6 ± 0.6 | [1,3] shift of a group |
| C=CC/C(O)=N\CF | 86.6 ± 0.6 | +8.3 ± 0.6 |  |
| FCN1[C@H]2CCO[C@H]21 | 87.3 ± 2.1 | +24.2 ± 0.6 |  |

Start: C[C@H]1CCO[C@@H](O)O1

| product | barrier (kcal/mol) | reaction energy (kcal/mol) | kind |
|---|---|---|---|
| CC(O)CCOC=O | 41.2 ± 0.3 | -2.1 ± 0.3 |  |
| CC(CCO)OC=O | 44.1 ± 0.3 | -2.1 ± 0.3 |  |
| C/C=C/COC(O)O | 80.1 ± 0.3 | +13.1 ± 0.3 |  |
| C[C@H]1O[C@@H](O)O[C@H]1C | 94.2 ± 0.3 | -0.2 ± 0.3 |  |

Start: C/N=C(\S)Cl.CC1CC(=S)P1

| product | barrier (kcal/mol) | reaction energy (kcal/mol) | kind |
|---|---|---|---|
| CC1CC(S)=P1.CNC(=S)Cl | 15.1 ± 0.8 | -15.1 ± 0.8 |  |
| CN[C@](S)(Cl)SC1=C[C@H](C)P1 | 22.9 ± 0.8 | -11.3 ± 0.8 | addition |
| C=N[C@](S)(Cl)[C@@]1(S)C[C@H](C)P1 | 29.4 ± 0.8 | -15.4 ± 0.8 | addition |
| C/N=C(/Cl)SC(=S)PC(C)C | 59.9 ± 0.8 | -24.1 ± 0.8 |  |

Start: C=C1OC(=O)OCC1=S

| product | barrier (kcal/mol) | reaction energy (kcal/mol) | kind |
|---|---|---|---|
| O=C1OCC2=C(CS2)O1 | 36.9 ± 0.6 | +10.5 ± 0.6 | ring closure (ring of 4) |
| C=C1OC(=O)OC=C1S | 58.2 ± 0.6 | -2.4 ± 0.6 | [1,3] hydrogen shift |
| C=C1OC(=O)OSC1=C | 65.0 ± 0.6 | +15.6 ± 0.6 | [3,3] sigmatropic shift |
| O=C1CC(=O)C(=S)CO1 | 65.9 ± 0.7 | -5.3 ± 0.6 | [1,3] shift of a group |
| C=C=C1COC(=O)OS1 | 73.7 ± 0.6 | +30.7 ± 0.6 | [3,3] sigmatropic shift |
| C=C(OC=O)C(=S)C=O | 84.5 ± 0.7 | +12.6 ± 0.6 |  |
| S=C1CO[C@]23OC[C@@]12O3 | 85.6 ± 0.7 | +71.9 ± 0.6 |  |

Start: C/C(O)=[O+]/c1ccccc1

| product | barrier (kcal/mol) | reaction energy (kcal/mol) | kind |
|---|---|---|---|
| CC(=O)/[O+]=C1/C=CC=CC1 | 22.4 ± 0.4 | +12.8 ± 0.4 | [1,5] hydrogen shift |